[1,4] hydrogen shift, calculated (gas phase, electronic energies; closed-shell steps only; from a machine-learned potential)

barrier, reaction energy in kcal/mol
- C=CCC(=N)[O-] → C=[C-]CC(N)=O: 32 ± 1, 29 ± 1
- CCNC(=C(F)F)C(C)C → C/C=[NH+]/[C-](C(C)C)C(F)F: 47 ± 1, 20 ± 1
- CC/C(C)=C(\F)NS → CCC(C)/C(F)=[NH+]/[S-]: 49 ± 1, 0 ± 1
- CP(CN)C(F)=C=N → C=P(CN)=C(F)C=N: 53 ± 1, 28 ± 1
- C=C(NN)C(=S)CC → C=C([NH+]=N)C([S-])CC: 59 ± 2, 37 ± 2
- CN1CC=CN1[SiH3] → CN1CCC=[N+]1[SiH2-]: 60 ± 1, 21 ± 1
- C=C(NN)C(=S)CC → C=C([N-]N)C(=[SH+])CC: 61 ± 2, 39 ± 2
- C/C=C(C=S)\N=C/F → C/C=C(/C#[S+])[N-]CF: 65 ± 1, 51 ± 2
- C=C1C(=S)OC(=O)CC12CN2 → CC1=C([S-])OC(=O)CC12C=[NH+]2: 66 ± 2, 43 ± 2
- S=C1CNCN1 → SC1=[NH+][CH-]NC1: 76 ± 1, 46 ± 1